Easiest reactions found, calculated (gas phase, electronic energies; products apart; closed-shell steps only; machine-learned potential)

Start: O=C1[C@@H](CO)[C@H]1N=S

| product | barrier (kJ/mol) | reaction energy (kJ/mol) |
|---|---|---|
| OC/C=C\N=S.[C-]#[O+] | 19 ± 9 | -88 ± 9 |
| [O-]/C(C=[N+]=S)=C/CO | 76 ± 9 | -7 ± 9 |
| OC/C=C1/C=NSO1 | 82 ± 9 | -163 ± 9 |
| O=C(/C=C\O)/C=N/S | 94 ± 9 | -228 ± 9 |
| O=C1[C@H]2COSN[C@@H]12 | 191 ± 9 | -62 ± 9 |
| C=O.OC1=CC1N=S | 204 ± 9 | +157 ± 9 |

Start: CCC(=S)C/C=N/O

| product | barrier (kJ/mol) | reaction energy (kJ/mol) |
|---|---|---|
| CC[C@@]1(S)C[C@H]1N=O | 239 ± 2 | +96 ± 2 |
| CC/C(S)=C/C=N/O | 241 ± 2 | -8 ± 2 |
| CCC(=S)CC#N.O | 261 ± 2 | -127 ± 2 |
| CCC(=S)CCN=O | 323 ± 2 | +65 ± 2 |

Start: FC1(F)COC2(CO2)C1

| product | barrier (kJ/mol) | reaction energy (kJ/mol) |
|---|---|---|
| OCC1=CC(F)(F)CO1 | 220 ± 3 | -44 ± 3 |
| O=CC1CC(F)(F)CO1 | 224 ± 3 | -59 ± 3 |
| [CH2-]/[O+]=C1\CC(F)(F)CO1 | 275 ± 3 | +208 ± 3 |
| F.FC1=CC2(CO2)OC1 | 281 ± 3 | +93 ± 3 |
| F.FC1=COC2(CO2)C1 | 311 ± 3 | +103 ± 3 |

Start: C=CCC=C=CB(O)O

| product | barrier (kJ/mol) | reaction energy (kJ/mol) |
|---|---|---|
| C#CC(CC=C)B(O)O | 172 ± 3 | +22 ± 3 |
| OB(O)C1=C=CCCC1 | 255 ± 3 | +27 ± 3 |
| C=C=CCC=C.O=BO | 280 ± 3 | +134 ± 3 |
| C#C.C=C/C=C/B(O)O | 290 ± 3 | +126 ± 3 |